Easiest reactions found, calculated (electronic energies, gas phase; products apart; closed-shell steps only; machine-learned potential)

reactant: CC(=O)ONCC(N)=O
product: CC(=O)O.N=CC(N)=O
barrier: 41 ± 1 kcal/mol
reaction energy: -23 ± 1 kcal/mol

reactant: CC(=O)ONCC(N)=O
product: CC(=O)ONCC(=N)O
barrier: 50 ± 1 kcal/mol
reaction energy: 12 ± 1 kcal/mol

reactant: CC(=O)ONCC(N)=O
product: C=N.CC(=O)O.N=C=O
barrier: 55 ± 1 kcal/mol
reaction energy: -2 ± 1 kcal/mol

reactant: CC(=O)ONCC(N)=O
product: CC1(O)ONC=C(N)O1
barrier: 58 ± 1 kcal/mol
reaction energy: 32 ± 1 kcal/mol

reactant: CC(=O)ONCC(N)=O
product: C=NC(N)=O.CC(=O)O
barrier: 62 ± 1 kcal/mol
reaction energy: -21 ± 1 kcal/mol

reactant: CC(=O)ONCC(N)=O
product: CC(=O)ON/C=C(\N)O
barrier: 65 ± 1 kcal/mol
reaction energy: 21 ± 1 kcal/mol

reactant: CC(=O)ONCC(N)=O
product: C=N.CC(=O)OC(N)=O
barrier: 67 ± 1 kcal/mol
reaction energy: -12 ± 1 kcal/mol

reactant: CC(=O)ONCC(N)=O
product: CNOC(C)=O.N=C=O
barrier: 108 ± 1 kcal/mol
reaction energy: 18 ± 1 kcal/mol

reactant: CC(=O)ONCc1cccs1
product: CC(=O)O.N=Cc1cccs1
barrier: 43 ± 1 kcal/mol
reaction energy: -26 ± 1 kcal/mol

reactant: CC(=O)ONCc1cccs1
product: C=C(O)ONCc1cccs1
barrier: 75 ± 1 kcal/mol
reaction energy: 25 ± 1 kcal/mol

reactant: CC(=O)ONCc1cccs1
product: CC(=O)ON1CC12CC=CS2
barrier: 76 ± 1 kcal/mol
reaction energy: 30 ± 1 kcal/mol

reactant: CC(=O)ONCC1CCC1
product: CC(=O)O.N=CC1CCC1
barrier: 59 ± 1 kcal/mol
reaction energy: -24 ± 1 kcal/mol

reactant: CC(=O)ONCC1CCC1
product: CC1(O)ON1CC1CCC1
barrier: 68 ± 1 kcal/mol
reaction energy: 20 ± 1 kcal/mol

reactant: CC(=O)ONCC1CCC1
product: C=C(O)ONCC1CCC1
barrier: 76 ± 1 kcal/mol
reaction energy: 25 ± 1 kcal/mol

reactant: CC(=O)ONCC1CCC1
product: CC(=O)CC1CCC1.N=O
barrier: 105 ± 1 kcal/mol
reaction energy: 39 ± 1 kcal/mol

reactant: CC(=O)ONCOC(F)(F)F
product: C=NOC(C)=O.OC(F)(F)F
barrier: 40 ± 1 kcal/mol
reaction energy: 11 ± 1 kcal/mol

reactant: CC(=O)ONCOC(F)(F)F
product: CC(=O)O.N=COC(F)(F)F
barrier: 47 ± 1 kcal/mol
reaction energy: -26 ± 1 kcal/mol

reactant: CC(=O)ONCOC(F)(F)F
product: CC(=O)OC(N)OC(F)(F)F
barrier: 63 ± 1 kcal/mol
reaction energy: -39 ± 1 kcal/mol

reactant: COCCNOC(C)=O
product: CC(=O)O.COCC=N
barrier: 44 ± 1 kcal/mol
reaction energy: -22 ± 1 kcal/mol

reactant: COCCNOC(C)=O
product: C=NCOC.CC(=O)O
barrier: 57 ± 2 kcal/mol
reaction energy: -18 ± 1 kcal/mol

reactant: COCCNOC(C)=O
product: C=CNOC(C)=O.CO
barrier: 70 ± 1 kcal/mol
reaction energy: 15 ± 1 kcal/mol

reactant: COCCNOC(C)=O
product: C=C(O)ONCCOC
barrier: 78 ± 1 kcal/mol
reaction energy: 27 ± 1 kcal/mol

reactant: C=CCCNOC(C)=O
product: C=CCC=N.CC(=O)O
barrier: 43 ± 1 kcal/mol
reaction energy: -24 ± 1 kcal/mol

reactant: C=CCCNOC(C)=O
product: C=CC.C=NOC(C)=O
barrier: 51 ± 1 kcal/mol
reaction energy: 17 ± 1 kcal/mol

reactant: C=CCCNOC(C)=O
product: C=C=O.C=CCCNO
barrier: 80 ± 1 kcal/mol
reaction energy: 40 ± 1 kcal/mol

reactant: C=CCCNOC(C)=O
product: C=CC(CNO)C(C)=O
barrier: 90 ± 1 kcal/mol
reaction energy: 11 ± 1 kcal/mol

reactant: C=CCCNOC(C)=O
product: CC(=O)ON1CCCC1
barrier: 92 ± 1 kcal/mol
reaction energy: -12 ± 1 kcal/mol